Lowest calculated barriers found (gas phase, no zero-point energy; products apart; closed-shell steps only)

reaction, barrier, reaction energy (kJ/mol)
C#CCC(N)C1=CC1 -> C=C1CC(N)C12C=C2 | 234 ± 2 | -37 ± 2
C#CCC(N)C1=CC1 -> C#CCC=C1C=C1.N | 321 ± 9 | 87 ± 2
C=COC1(F)C=NCN1 -> C=COC1=NCN=C1.F | 138 ± 3 | 6 ± 3
C=COC1(F)C=NCN1 -> CC=O.FC1=NCN=C1 | 143 ± 3 | 0 ± 3
C=COC1(F)C=NCN1 -> O=CCN1C=C(F)NC1 | 200 ± 3 | 41 ± 3
C=COC1(F)C=NCN1 -> C=CO.FC1=NCN=C1 | 216 ± 3 | 38 ± 3
C=COC1(F)C=NCN1 -> C=CO.Fc1cnc[nH]1 | 232 ± 3 | 10 ± 3
C=COC1(F)C=NCN1 -> C=COC(F)(C=N)N=C | 406 ± 3 | 75 ± 3
BrC=C=C1C=CC1 -> C=CC=C=C=CBr | 144 ± 2 | -15 ± 2
BrC=C=C1C=CC1 -> Br/C=C1/[C@H]2C=C[C@@H]12 | 325 ± 9 | 71 ± 2
BrC=C=C1C=CC1 -> Br/C=C\C1=CC=C1 | 334 ± 2 | 72 ± 2
BrC=C=C1C=CC1 -> Br/C=C/C1=CC=C1 | 337 ± 2 | 85 ± 2
BrC=C=C1C=CC1 -> BrC#CC1=CCC1 | 341 ± 2 | 13 ± 2
CC#C[C@@]1(O)C[C@H]1C(=S)SC -> CC#C/C(O)=C\C=C(/S)SC | 137 ± 9 | -20 ± 3
CC#C[C@@]1(O)C[C@H]1C(=S)SC -> CC#CC1=C(C(=S)SC)C1.O | 320 ± 3 | 133 ± 3
CC#C[C@@]1(O)C[C@H]1C(=S)SC -> CC#CC(=O)C(C)C(=S)SC | 322 ± 3 | -76 ± 3
CC(C)=C(CO)C1(C)CC1 -> C=C(C)/C(CO)=C(\C)CC | 271 ± 2 | -29 ± 2
CC(C)=C(CO)C1(C)CC1 -> CC(C)C1(C2(C)CC2)CO1 | 287 ± 2 | 30 ± 2
CC(C)=C(CO)C1(C)CC1 -> C=O.CC(C)=CC1(C)CC1 | 351 ± 2 | 76 ± 2
CC(C)=C(CO)C1(C)CC1 -> C.C=C(C)C(CO)=C1CC1 | 372 ± 2 | 114 ± 2
CC(C)=C(CO)C1(C)CC1 -> CC(C)=C1COCCC1C | 373 ± 2 | -67 ± 2
CC(C)(O)P(N)F -> CC1(C)OP1N.F | 224 ± 2 | 136 ± 2
CC(C)(O)P(N)F -> CC(C)(O)P=N.F | 258 ± 2 | 199 ± 2
CC(C)(O)P(N)F -> C=C(C)P(N)F.O | 298 ± 2 | 67 ± 2
CC(C)(O)P(N)F -> CC(=O)P(C)N.F | 300 ± 2 | 130 ± 2
CC(C)(O)P(N)F -> CC1(O)CP1N.F | 338 ± 2 | 196 ± 2
CC(C)(O)P(N)F -> C.CC(=O)P(N)F | 370 ± 2 | 56 ± 2